[1,4] hydrogen shift, calculated barrier and reaction energy (gas phase, electronic energies; closed-shell steps only; from a machine-learned potential)

(barrier, reaction energy; kJ/mol)
C=C(CC)/C(OC)=C(/Cl)CO>>C=[O+][C-](C(=C)CC)C(Cl)CO  246 ± 4  +165 ± 3
CC(C)(C)/C=[O+]/CCCl>>CC(C)(C)COC[CH+]Cl  218 ± 3  +199 ± 3
CC(=O)N(C)C1=CC1>>C=[N+](C(C)=O)[C-]1CC1  340 ± 2  +122 ± 2
CNSC#CC(C)(Cl)C(C)=N>>C/N=[S+]/[C-]=C/C(C)(Cl)C(C)=N  280 ± 3  +89 ± 3
C=C=C(C(C)O)N(S)NC>>C=C/C(C(C)O)=[N+](\[S-])NC  79 ± 3  -79 ± 3
C=C1BNSC=C1CN>>CC1=[BH-]NSC=C1C=[NH2+]  263 ± 9  +138 ± 9
F/C(Cl)=C1\N=CPN1>>F/C(Cl)=C1/N=[PH]=CN1  421 ± 3  +125 ± 2
C=C(CCNNS)SN>>CC(CCNNS)=S=N  332 ± 3  +77 ± 3
COC1PC(C)=NS1>>COC1P=C(C)N=[SH]1  172 ± 2  +136 ± 2
C=C=C(NO)C(=C)C>>C=C/C(=[NH+]\[O-])C(=C)C  112 ± 2  -81 ± 2